Computed reactions, easiest found (gas phase, electronic energies; reactants and products apart; closed-shell steps only; from a machine-learned potential, ±3 kJ/mol)

N/C(S)=C/CF.N[C@H]1SC[C@@H]1F

| product | reaction energy (kJ/mol) | barrier (kJ/mol) | kind |
|---|---|---|---|
| N[C@@](S)(CCF)N[C@H]1SC[C@@H]1F | -70 | 230 | addition |
| N[C@H](S)[C@@H](CF)N[C@H]1SC[C@@H]1F | -58 | 381 | addition |

C=C(C)C(C)O/C=C(\F)CO

| product | reaction energy (kJ/mol) | barrier (kJ/mol) | kind |
|---|---|---|---|
| C/C=C(\C)CC(F)(C=O)CO | -81 | 127 | [3,3] sigmatropic shift |
| C=CC(=C)C.O=CC(F)CO | +19 | 210 |  |
| CC=C(C)C.O=C=C(F)CO | +79 | 212 |  |
| C=C(C)C(C)=O.C=C(F)CO | -13 | 288 |  |

C=NC[SiH3].O=C1CN=CN1

| product | reaction energy (kJ/mol) | barrier (kJ/mol) | kind |
|---|---|---|---|
| O=C1C=NC(CNC[SiH3])N1 | -64 | 97 | addition |
| O=C1CN(CNC[SiH3])C=N1 | -46 | 116 | addition |
| O=C1CNC(C/N=C/[SiH3])N1 | -54 | 144 | addition |
| OC1(C/N=C/[SiH3])CN=CN1 | -14 | 177 | addition |